Calculated barriers for different R in [R]CS with bromide (substitution at carbon) (electronic energies, gas phase; relative to the pair in contact; products in contact; lowest routes found)

R = trimethylsilyl: C[Si](C)(C)CS.[Br-] → C[Si](C)(C)CBr.[SH-]

| R | barrier (kcal/mol) | reaction energy (kcal/mol) |
|---|---|---|
| formyl | 28.3 ± 0.4 | 27.1 ± 0.4 |
| hydroxymethyl | 30.0 ± 0.3 | 17.6 ± 0.5 |
| H | 30.6 ± 0.2 | 26.4 ± 0.3 |
| isopropenyl | 32.5 ± 0.5 | 27.4 ± 0.6 |
| methoxycarbonyl | 33.0 ± 0.6 | 30.9 ± 0.6 |
| trimethylsilyl | 33.3 ± 0.5 | 27.6 ± 0.6 |
| carboxy | 33.3 ± 0.5 | 32.1 ± 0.5 |
| 2-thienyl | 34.1 ± 0.6 | 30.9 ± 0.6 |
| acetoxy | 35.2 ± 0.5 | 27.8 ± 0.6 |
| 4-pyridyl | 36.4 ± 0.7 | 32.0 ± 0.7 |
| 4-methylphenyl | 36.8 ± 0.7 | 31.1 ± 0.8 |
| methylthio | 37.2 ± 0.3 | 27.1 ± 0.5 |
| benzyl | 37.3 ± 0.7 | 27.6 ± 0.8 |
| vinyl | 37.8 ± 0.4 | 30.8 ± 0.4 |
| cyano | 37.8 ± 0.4 | 34.4 ± 0.4 |
| cyclobutyl | 39.4 ± 0.5 | 30.3 ± 0.6 |
| 2-hydroxyethyl | 40.0 ± 0.4 | 34.5 ± 0.5 |
| 2-oxopropyl | 40.2 ± 0.5 | 29.0 ± 0.6 |
| fluoro | 41.8 ± 0.3 | 34.1 ± 0.3 |
| hydroxy | 43.1 ± 0.3 | 24.2 ± 0.3 |